Calculated barriers for different R in [R]CC(=O)SC with nitrone (gas phase, no zero-point energy; relative to separate molecules; closed-shell steps only; lowest routes found; from a machine-learned potential, ±0.03 eV)

R = cyclopropyl: C=[N+](C)[O-].CSC(=O)CC1CC1 → CON(C)CSC(=O)CC1CC1

barrier, reaction energy (eV)
R = carbamoyl, 2.93, -0.50
R = methyl, 2.76, -0.44
R = hydroxymethyl, 2.89, -0.39
R = hydroxy, 2.77, -0.37
R = cyclopropyl, 2.77, -0.38
R = ethynyl, 2.70, -0.53
R = silyl, 2.81, -0.52
R = methoxycarbonyl, 2.73, -0.50
R = dihydroxyboryl, 2.84, -0.73